[R]CC(=O)C=C with hydrogen fluoride (addition): calculated barriers for 13 substituents R (gas phase, no zero-point energy; relative to separate molecules; lowest routes found; machine-learned potential)

R = 4-methoxyphenyl: C=CC(=O)Cc1ccc(OC)cc1.F → COc1ccc(CC(=O)CCF)cc1

R,barrier / eV,reaction energy / eV
fluoromethyl,2.05 ± 0.02,-0.50 ± 0.02
methyl,2.03 ± 0.02,-0.52 ± 0.02
acetoxy,2.22 ± 0.03,-0.54 ± 0.03
benzyl,2.11 ± 0.04,-0.53 ± 0.04
tert-butyl,2.03 ± 0.03,-0.53 ± 0.03
4-methoxyphenyl,2.01 ± 0.04,-0.53 ± 0.04
propargyl,2.08 ± 0.03,-0.50 ± 0.03
allyl,2.03 ± 0.03,-0.52 ± 0.03
formyl,2.05 ± 0.02,-0.49 ± 0.02
H,2.04 ± 0.02,-0.51 ± 0.02
difluoromethyl,2.05 ± 0.03,-0.50 ± 0.03
silyl,2.06 ± 0.02,-0.52 ± 0.02
2-oxopropyl,2.01 ± 0.03,-0.54 ± 0.03